Loss of carbon dioxide, calculated (gas phase, no zero-point energy; products apart; closed-shell steps only)

(barrier, reaction energy; kcal/mol)
C#CC1(C(=O)O)CCC1=O>>C=C=C1CCC1=O.O=C=O  41.0 ± 0.4  -10.1 ± 0.4
N#CC(CCl)C(=O)O>>N=C=CCCl.O=C=O  46.5 ± 0.6  15.3 ± 0.6
CC(C#N)C(=O)O>>CC=C=N.O=C=O  47.2 ± 0.5  18.0 ± 0.5
CC(=O)CC(C#N)C(=O)O>>CC(=O)CC=C=N.O=C=O  48.6 ± 0.7  19.7 ± 0.7
O=C(O)CO[N+](=O)[O-]>>CO[N+](=O)[O-].O=C=O  67.0 ± 0.6  -8.3 ± 0.6
N#CC(CCCO)C(=O)O>>N#CCCCCO.O=C=O  74.2 ± 0.7  -9.7 ± 0.7
CC1(C(=O)O)COC1=O>>CC1COC1=O.O=C=O  75.7 ± 0.4  -6.7 ± 0.4
N#CCCCC(=O)O>>CCCC#N.O=C=O  78.4 ± 0.6  -4.3 ± 0.6
N#CC([SiH3])CC(=O)O>>CC([SiH3])C#N.O=C=O  78.9 ± 0.6  -6.2 ± 0.6
CC(C#N)CC(=O)O>>CC(C)C#N.O=C=O  79.8 ± 0.6  -5.8 ± 0.6
CC(=O)NC(C#N)CC(=O)O>>CC(=O)NC(C)C#N.O=C=O  80.2 ± 0.8  -6.9 ± 0.8
CC(C)(C)CC(C#N)CC(=O)O>>CC(C#N)CC(C)(C)C.O=C=O  81.9 ± 0.8  -5.3 ± 0.8